Loss of bromomethane, calculated barrier and reaction energy (gas phase, no zero-point energy; products apart; closed-shell steps only; machine-learned potential)

barrier, reaction energy in kcal/mol
C=C(O)CBr>>C=C=O.CBr  94.3 ± 0.3  16.1 ± 0.4
O/C(=C/OC(F)(F)F)CBr>>CBr.O=C=COC(F)(F)F  97.3 ± 0.7  29.9 ± 0.7
COCC(O)(CBr)COC>>CBr.COCC(=O)COC  92.1 ± 0.7  17.2 ± 0.7
N#C/C=C(\O)CBr>>CBr.N#CC=C=O  97.3 ± 0.5  22.2 ± 0.5